Isomers, calculated energies in kJ/mol (gas phase, no zero-point energy; best shapes found; from a machine-learned potential)

| isomer | energy |
|---|---|
| O=[N+]([O-])c1cccc(CCl)c1 | 0 |
| O=NOc1cccc(CCl)c1 | 6 ± 3 |
| [O-][N+]1=C2C=CC=C(CCl)C2O1 | 226 ± 3 |
| [O-]/[N+](O)=C1\C=CC=C2[C@@H](Cl)[C@@H]21 | 299 ± 3 |

| isomer | energy |
|---|---|
| C=C1C(=O)CCC1=O | 0 |
| C=C1C(=O)CC1C=O | 114 ± 1 |
| C#CC(=O)CCC=O | 163 ± 1 |
| C#CC1=CCC(O)O1 | 173 ± 1 |
| C#CC1(O)CC=CO1 | 192 ± 1 |
| C#C/C(O)=C/CC=O | 195 ± 1 |
| C#C/C(O)=C\CC=O | 201 ± 1 |
| C#CC(=O)C/C=C/O | 204 ± 1 |
| C1=COC2CCC=1O2 | 332 ± 2 |

| isomer | energy |
|---|---|
| C/C=C(\[Si@@H](C)O)[C@](C)(S)CO | 0 |
| C[SiH2][C@@H]1[C@@H](C)OC[C@]1(C)SO | 170 ± 3 |
| C/C=C(\[SiH2]C)C(C)(CO)SO | 211 ± 3 |
| CCC1([SiH2]C)S(=O)C1(C)CO | 215 ± 3 |

| isomer | energy |
|---|---|
| CC(=[OH+])/C=C\O[B-](F)(F)F | 0 |
| CC(=[OH+])/C=C/O[B-](F)(F)F | 31 ± 3 |
| CC(=O)C/C=[O+]/[B-](F)(F)F | 37 ± 3 |
| CC(=O)CC(F)OB(F)F | 45 ± 3 |
| C=C(C)/[O+]=C/O[B-](F)(F)F | 58 ± 3 |
| C=C1CC([OH+][B-](F)(F)F)O1 | 136 ± 3 |

| isomer | energy |
|---|---|
| CC[C@@H](C)[C@H](C)C(C)=N | 0 |
| C=C(N)[C@@H](C)[C@H](C)CC | 15 ± 3 |
| C=C([NH3+])[C-](C)C(C)CC | 288 ± 3 |

| isomer | energy |
|---|---|
| C[SiH2]C[C@@]12CCC[C@@H]1P2C | 0 |
| C[SiH2]CC1=CCCC1PC | 3 ± 3 |
| CC/C=C(\C=P/C)C[SiH2]C | 68 ± 3 |